Partners for FC/C=C/CCl: lowest calculated barriers found (gas phase, no zero-point energy; relative to separate molecules; closed-shell steps only; ±0.6 kcal/mol)

| partner | products | barrier (kcal/mol) | reaction energy (kcal/mol) |
|---|---|---|---|
| formonitrile oxide | FC[C@@H]1C=NO[C@H]1CCl | 11.6 | -46.4 |
| hydroxyborane | OBC(CF)CCCl | 14.1 | -34.8 |
| furan | FC[C@@H]1[C@@H](CCl)[C@H]2C=C[C@@H]1O2 | 23.2 | -15.7 |
| vinyl alcohol | O=CCC(CF)CCCl | 27.7 | -33.6 |
| acetic acid | CC(=O)OC(CCl)CCF | 34.0 | -15.6 |
| boron trifluoride | FC[C@@H](B(F)F)[C@H](F)CCl | 36.0 | +19.3 |
| hydrogen cyanide | N=CC(/C=C/Cl)CF | 36.7 | -7.5 |
| N,N-dimethylvinylamine | CN(C)CCC(/C=C\Cl)CF | 37.3 | -20.1 |
| methanethiol | CSC(CF)CCCl | 46.2 | -25.4 |
| hydroxylamine | NOC(CF)CCCl | 50.3 | -18.9 |
| silane | FCC([SiH3])CCCl | 51.6 | -29.8 |